Calculated barriers (gas phase, electronic energies; relative to separate molecules; ±0.6 kcal/mol)

product, barrier (kcal/mol)

# CC(=O)OCF.F
CC(O)(F)OCF	33.7  (addition)
CC(=O)F.OCF	38.1
CC(=O)O.FCF	67.5

# COC(=O)CCCl.F
COC(O)(F)CCCl	32.8  (addition)
CO.O=C(F)CCCl	38.2

# CC(=O)OCC(F)F.F
CC(O)(F)OCC(F)F	32.8  (addition)
CC(=O)F.OCC(F)F	37.7

# CC(=O)OCB(O)O.F
CC(O)(F)OCB(O)O	33.4  (addition)
CC(=O)F.OCB(O)O	37.9
COC(C)=O.OB(O)F	42.2